Isomers by computed energy, kcal/mol (gas phase, electronic energies; best shapes found)

isomer,energy
C=N/N=C\O,0.0
C=[NH+]/N=C\[O-],6.3 ± 0.4
C/N=N\C=O,17.1 ± 0.3
CN1N=CO1,46.5 ± 0.3

isomer,energy
C=C1CC(CS)C(=O)S1,0.0
O=C1CC(=S)CC1CS,6.6 ± 0.6
C=C(S)CC1CSC1=O,13.5 ± 0.6
O=C=C1CSCC(S)C1,14.0 ± 0.6
C=C(S)CC(=C=O)CS,32.5 ± 0.6
O=C1C[C@@]2(S)C[C@@]12CS,34.2 ± 0.6
C=C(S)COC#CCS,74.3 ± 0.6

isomer,energy
CS(=O)CCF,0.0
C[S+](O)[CH-]CF,24.7 ± 0.4
[CH2-][S+](C)OCF,27.9 ± 0.4
[CH2-][S+](O)CCF,28.2 ± 0.4

isomer,energy
CCC(CC)C(N)=O,0.0
CCC(CC)C(=N)O,11.3 ± 0.6
CCC(CC)=C(N)O,25.8 ± 0.6

isomer,energy
CCC(NS)c1ccco1,0.0
CC/C(=N\S)C1CC=CO1,8.4 ± 0.7
CC/C(=C\C=C/C=O)NS,9.8 ± 0.7
CC/C(NS)=C1/CC=CO1,14.5 ± 0.7

isomer,energy
CCC(=N)C1(CC)CN1,0.0
CCC1(N)CC=C1CN,5.8 ± 0.6
CC[C@@]1(N)CC[C@]12CN2,11.8 ± 0.6
CCC(N)(CC)C1=NC1,13.3 ± 0.6

isomer,energy
C/C=C(/SCC)C(O)O,0.0
CCOC(O)C(=S)CC,6.2 ± 0.6
CCS[C@@]1(CC)O[C@H]1O,10.0 ± 0.6

isomer,energy
C=C(N)C(=O)C(C)=S,0.0
C=C(N)C(=O)C(=C)S,2.7 ± 0.6
C=C(N)C1(O)SC1=C,19.9 ± 0.6

isomer,energy
CB(Br)C1=NNN=CO1,0.0
CB1OC=NNN1[C]Br,10.9 ± 0.6
CB=N[C@@]1(Br)O[C@H]1N=N,27.5 ± 0.6
CB1N2NN=COC12Br,42.4 ± 0.6

isomer,energy
CC1=NC(=O)NC1,0.0
C=C(CN)N=C=O,19.2 ± 0.5
CC1(N=C=O)CN1,30.3 ± 0.5
C/C(C=N)=N/C=O,30.6 ± 0.5
CC(=N)COC#N,42.0 ± 0.5